Partners for Cl/C=C\CCl: lowest computed barriers found (gas phase, electronic energies; relative to separate molecules; closed-shell steps only; from a machine-learned potential, ±0.5 kcal/mol)

| partner | products | barrier (kcal/mol) | reaction energy (kcal/mol) |
|---|---|---|---|
| ozone | ClC[C@@H]1OOO[C@@H]1Cl | 5.3 | -55.5 |
| phosphaethene | CPC(Cl)/C=C/Cl | 18.7 | -28.5 |
| phenol | OC1=C[C@@H]2C=C[C@H]1[C@H](Cl)[C@@H]2CCl | 36.0 | -0.8 |
| hydrogen bromide | ClCCC(Cl)Br | 36.6 | -19.9 |
| methyl vinyl ether | CO[C@@H](C)[C@@H](Cl)/C=C/Cl | 37.0 | -23.1 |
| formic acid | O=COC(CCl)CCl | 37.9 | -16.6 |
| hydrogen cyanide | N=CC(Cl)/C=C/Cl | 40.1 | -8.0 |
| hydrazine | NNC(Cl)CCCl | 41.7 | -29.0 |
| hydroxylamine | ONC(Cl)CCCl | 45.2 | -25.8 |
| methanol | COC(CCl)CCl | 53.7 | -18.4 |